Computed reactions, easiest found (electronic energies, gas phase; relative to separate molecules; closed-shell steps only; ±3 kJ/mol)

{"reactant": "CC=C=C(C)O.CCN(C)F", "reactions_kj_mol": [{"product": "CC/C(CN(F)CC)=C(\\C)O", "barrier": 394, "reaction_energy": -165, "type": "addition"}]}